Isomers, calculated energies in kcal/mol (electronic energies, gas phase; best shapes found; machine-learned potential, ±0.6 kcal/mol)

| isomer | energy |
|---|---|
| C=C1C=CC(=N)N1C=S | 0.0 |
| CC(/C=C\C#N)=N/C=S | 15.0 |
| C=C1N=CSC1C=C=N | 23.8 |
| N=C1C[C@@]23N=CS[C@@H]2[C@@H]13 | 28.4 |
| C=C1N=CS[C@@H]1[C@@H]1C=N1 | 41.2 |